Lowest calculated barriers found (gas phase, electronic energies; products apart, ions in contact; closed-shell steps only; from a machine-learned potential)

**C[C@@]1(CS)OCC[C@@H]1S**
  C/C(=C\S)C(S)CCO   activation energy 271 ± 3 kJ/mol   ΔE = 49 ± 3 kJ/mol
  C=C(CS)C(S)CCO   activation energy 289 ± 3 kJ/mol   ΔE = 61 ± 3 kJ/mol
  C[C@@]1(S)COCC[C@@H]1S   activation energy 295 ± 3 kJ/mol   ΔE = -11 ± 3 kJ/mol
  CC1(CS)C=CCO1.S   activation energy 297 ± 3 kJ/mol   ΔE = 83 ± 3 kJ/mol
  CC(CS)OCCC=S   activation energy 302 ± 3 kJ/mol   ΔE = 80 ± 3 kJ/mol
  CCOC(C)(C=S)CS   activation energy 316 ± 3 kJ/mol   ΔE = 74 ± 3 kJ/mol
  C/C(CS)=C(\S)CCO   activation energy 343 ± 3 kJ/mol   ΔE = 43 ± 3 kJ/mol

* * *

**CC1(N=S)OCCOO1**
  CC(=O)OCC[O-].N#[S+]   activation energy 116 ± 9 kJ/mol   ΔE = -55 ± 9 kJ/mol
  C/C(=N/S)OOCC=O   activation energy 146 ± 9 kJ/mol   ΔE = -56 ± 9 kJ/mol